Addition, calculated barrier and reaction energy (gas phase, no zero-point energy; relative to separate molecules; from a machine-learned potential)

(barrier, reaction energy; kJ/mol)
C#CC1=CC(=O)OC1=O.[CH2-][S+](C)C | C#CC1=CC([O-])(C[S+](C)C)OC1=O | -16 ± 4 | -80 ± 4
CC(=N)C12O[S+]1[C-]2C.CC(=O)C#[PH2] | CC(=O)[C-](P)/[NH+]=C(\C)C12O[S+]1[C-]2C | -13 ± 4 | -245 ± 4
C=C1NC1(C)Br.S=C=NC1=CS1 | C[C@]1(Br)N=C1C[C@@]1(N=C=S)CS1 | 62 ± 4 | -274 ± 4
CN1N/C1=N\F.CN=C=C(O)O | C/N=C(\C(=O)O)N(F)C1NN1C | 126 ± 4 | -270 ± 4
CN=S.NC(S)=C=CCN1OS1 | CNSNC(S)=C=CCN1OS1 | 137 ± 9 | -113 ± 9
C=C1CNNS1.NCC#C[SiH3] | NC=C=C([SiH3])CC1CNNS1 | 141 ± 3 | -84 ± 3